Retro-[2+2] cycloaddition, calculated barrier and reaction energy (gas phase, electronic energies; products apart; closed-shell steps only)

(barrier, reaction energy; kcal/mol)
C=C1BNC1(C)CC>>B=N.C=C=C(C)CC  53.7 ± 0.6  33.7 ± 0.6
CC[C@]12C[C@@]1(F)SC2=O>>CCC1=C(F)C1.O=C=S  62.3 ± 0.6  22.8 ± 0.6
CP1C=NC1S>>C#N.C/P=C\S  47.0 ± 2.0  3.5 ± 0.4
C[C@H]1NC(=O)[C@H]1Br>>C/C=C\Br.N=C=O  51.5 ± 0.5  9.1 ± 0.5
N#CN1C[C@H](O)[C@]1(F)CN>>C=CO.N#C/N=C(\F)CN  70.5 ± 0.7  16.0 ± 0.7
C[C@]1(CN)OC[C@]1(Cl)CN=S>>C/C(CN)=C(/Cl)CN=S.C=O  63.7 ± 2.1  15.9 ± 2.1
OSC1(S)CCO1>>C=C.O=C(S)SO  56.7 ± 0.5  -1.8 ± 0.5
C[C@]1(N)OC(=O)[C@@H]1S>>C/C(N)=C\S.O=C=O  14.1 ± 0.6  -10.2 ± 0.6
CNC=C=C1CCO1>>C=C=C=CNC.C=O  55.6 ± 2.1  17.9 ± 0.6
N=C(C(=O)O)C1CCO1>>C=C.N=C(C=O)C(=O)O  66.5 ± 0.6  15.7 ± 0.6
CC[S+]1[BH2-]CC1(F)CC>>BSCC.C=C(F)CC  24.2 ± 0.6  5.6 ± 0.6
C[C@H](N)CC1=NO[C@H]1C>>CC(N)CC#N.CC=O  39.2 ± 2.1  -38.5 ± 0.6